Calculated reactions, lowest barriers found (electronic energies, gas phase; products apart; closed-shell steps only)

From C=CB(O)C(=O)ON(C)S
→ C=CB(O)C(=O)O.CN=S: activation energy 93 ± 3 kJ/mol   energy change -42 ± 9 kJ/mol
→ C=CB(O)C(=O)O.C=NS: activation energy 141 ± 3 kJ/mol   energy change -100 ± 3 kJ/mol

---

From CC[C@H](P)[C@@H](C)C(C)(C)C
→ C/C=C/C(C)C(C)(C)C.P: activation energy 385 ± 3 kJ/mol   energy change 80 ± 3 kJ/mol
→ C/C=C(\P)CC.CC(C)C: activation energy 434 ± 3 kJ/mol   energy change 72 ± 3 kJ/mol